Calculated reactions, lowest barriers found (gas phase, electronic energies; products apart; closed-shell steps only; from a machine-learned potential)

reactant: N#CC1=COC1=O
product: N#CC(=C=O)C=O
reaction energy: -59 ± 2 kJ/mol
barrier: 9 ± 2 kJ/mol

reactant: N#CC1=COC1=O
product: C#CC#N.O=C=O
reaction energy: -64 ± 2 kJ/mol
barrier: 190 ± 2 kJ/mol

reactant: CC1=C(F)CN1
product: C=C(F)C(C)=N
reaction energy: -100 ± 2 kJ/mol
barrier: 144 ± 2 kJ/mol

reactant: CC1=C(F)CN1
product: C=C1NC=C1F.[H][H]
reaction energy: 166 ± 2 kJ/mol
barrier: 353 ± 2 kJ/mol

reactant: CC1=C(F)CN1
product: CC1=C(F)C=N1.[H][H]
reaction energy: 252 ± 2 kJ/mol
barrier: 354 ± 2 kJ/mol

reactant: CC1=C(F)CN1
product: C/C(F)=C1/CN1
reaction energy: 35 ± 2 kJ/mol
barrier: 401 ± 2 kJ/mol

reactant: ON=C1SS1
product: ON=C=S=S
reaction energy: 83 ± 1 kJ/mol
barrier: 140 ± 1 kJ/mol

reactant: COC1=CCN(C=N)C(=O)C1
product: C#N.COC1=CCN=C(O)C1
reaction energy: 74 ± 3 kJ/mol
barrier: 154 ± 3 kJ/mol

reactant: COC1=CCN(C=N)C(=O)C1
product: CC1CN(C=N)C(=O)CC1=O
reaction energy: -103 ± 3 kJ/mol
barrier: 291 ± 9 kJ/mol

reactant: COC1=CCN(C=N)C(=O)C1
product: C=CC(=C)OC.N=CN=C=O
reaction energy: 132 ± 3 kJ/mol
barrier: 296 ± 3 kJ/mol

reactant: COC1=CCN(C=N)C(=O)C1
product: CO/C(=C/C=N/C=N)CC=O
reaction energy: 113 ± 3 kJ/mol
barrier: 369 ± 3 kJ/mol

reactant: COC1=CCN(C=N)C(=O)C1
product: C=O.N=CN1CC=CCC1=O
reaction energy: 43 ± 3 kJ/mol
barrier: 448 ± 3 kJ/mol

reactant: C=C1CCCC1CCC
product: C=CC(CCC)C(=C)C
reaction energy: 67 ± 2 kJ/mol
barrier: 353 ± 8 kJ/mol

reactant: CCON=C=C(Cl)O/C=C\N
product: CCO/N=C\C(Cl)=[O+]/[CH-]C=N
reaction energy: 45 ± 9 kJ/mol
barrier: 126 ± 4 kJ/mol

reactant: CCON=C=C(Cl)O/C=C\N
product: CCO/N=C/[C@]1(Cl)O[C@@H]1C=N
reaction energy: -78 ± 3 kJ/mol
barrier: 149 ± 3 kJ/mol

reactant: CCON=C=C(Cl)O/C=C\N
product: CCON(C#CCl)C(N)C=O
reaction energy: 19 ± 3 kJ/mol
barrier: 150 ± 4 kJ/mol

reactant: N=C1CC1(Cl)CN
product: C=C(CN)C(=N)Cl
reaction energy: -95 ± 2 kJ/mol
barrier: 153 ± 2 kJ/mol

reactant: N=C1CC1(Cl)CN
product: C=C(Cl)CN.[C-]#[NH+]
reaction energy: 21 ± 2 kJ/mol
barrier: 157 ± 2 kJ/mol

reactant: N=C1CC1(Cl)CN
product: CC(=N)/C(Cl)=C/N
reaction energy: -144 ± 2 kJ/mol
barrier: 202 ± 9 kJ/mol

reactant: N=C1CC1(Cl)CN
product: Cl.N=C1C=C1CN
reaction energy: 109 ± 2 kJ/mol
barrier: 280 ± 2 kJ/mol

reactant: N=C1CC1(Cl)CN
product: N#CCC(Cl)CN
reaction energy: -167 ± 2 kJ/mol
barrier: 300 ± 2 kJ/mol

reactant: N=C1CC1(Cl)CN
product: C=N.N=C1CC1Cl
reaction energy: 112 ± 2 kJ/mol
barrier: 435 ± 2 kJ/mol

reactant: C[C@H]1O[C@H]2CS[C@@H]1S2
product: C[C@H]1OC=CS[C@@H]1S
reaction energy: 41 ± 2 kJ/mol
barrier: 230 ± 3 kJ/mol

reactant: C[C@H]1O[C@H]2CS[C@@H]1S2
product: CC(O)C1SC=CS1
reaction energy: 4 ± 2 kJ/mol
barrier: 270 ± 3 kJ/mol

reactant: C[C@H]1O[C@H]2CS[C@@H]1S2
product: C=C[C@@H]1SC[C@H](O)S1
reaction energy: 26 ± 2 kJ/mol
barrier: 283 ± 2 kJ/mol

reactant: C[C@H]1O[C@H]2CS[C@@H]1S2
product: C[C@]12CS[C@H](CS1)O2
reaction energy: -24 ± 2 kJ/mol
barrier: 329 ± 2 kJ/mol

reactant: C[C@H]1O[C@H]2CS[C@@H]1S2
product: CC1=[O+][CH-]CSC1S
reaction energy: 233 ± 2 kJ/mol
barrier: 356 ± 2 kJ/mol

reactant: C[C@H]1O[C@H]2CS[C@@H]1S2
product: C=COC1C[SH+][CH-]S1
reaction energy: 290 ± 2 kJ/mol
barrier: 370 ± 2 kJ/mol